Calculated reaction energies (gas phase, electronic energies; from a machine-learned potential, ±1.2 kJ/mol)

Start: C[C@H]1O[C@@H]1C1=CC1
→ C/C=[O+]\[CH-]C1=CC1: energy change 149 kJ/mol
→ C=CC(O)C1=CC1: energy change -22 kJ/mol
→ CC(=O)C=C1CC1: energy change -175 kJ/mol